Isomers by computed energy, kcal/mol (gas phase, no zero-point energy; best shapes found; machine-learned potential)

isomer,energy
O=C(NP)OC#CF,0.0
O=C(N[PH-])[O+]=C=CF,15.6 ± 2.1
N=C(OP)OC#CF,18.1 ± 0.6
O/C(=N/P)OC#CF,22.0 ± 0.6

isomer,energy
C=C=C=C1C(S)=CSC1(C)Br,0.0
C=C=C=C1C(=S)CSC1(C)Br,0.1 ± 0.8
C=C=C=C1[C@@H]2S[C@@H]2S[C@@]1(C)Br,6.8 ± 0.8
C=C=CC1=C([S-])C=[S+]C1(C)Br,11.6 ± 2.1
CC#CC1=C([S-])C=[S+]C1(C)Br,11.7 ± 2.2

isomer,energy
C=C1COC[C@@H](OC)[C@@H]1C,0.0
C=C(C=O)[C@@H](C)[C@@H](C)OC,0.1 ± 0.4
C=C(CO)C(C)C(=C)OC,8.6 ± 0.4
C=C(COC)/C(C)=C/OC,17.5 ± 0.4
C=CC(=C)COCCOC,22.1 ± 0.4

isomer,energy
C=NC1CCCSC1,0.0
C=CCC(CS)N=C,21.1 ± 0.6
C=CCSC/C=N\C,24.7 ± 0.6